Loss of methanethiol, calculated (gas phase, no zero-point energy; products apart; closed-shell steps only)

barrier, reaction energy in kcal/mol
CSC(C)(O)CCS>>CC(=O)CCS.CS  48.2 ± 0.6  10.5 ± 0.6
CS/C(C)=C(/C)NOCCCl>>C=C=C(C)NOCCCl.CS  85.0 ± 0.8  39.6 ± 0.8
CSC(C)(O)CCS>>C/C(O)=C/CS.CS  63.6 ± 0.6  20.0 ± 0.6
C=C([C@@H](N)O)[C@](O)(CC)SC>>C=C(C(=O)CC)C(N)O.CS  45.5 ± 0.8  9.1 ± 0.8
CSC(C)(O)CCS>>C=C(O)CCS.CS  64.2 ± 0.6  22.3 ± 0.6
COC1(S)OCNC1(C)C>>CC1(C)NCOC1=O.CS  72.0 ± 0.7  -10.3 ± 0.7
CCC(O)(OC)SC>>CCC(=O)OC.CS  33.4 ± 0.6  -5.2 ± 0.6
Oc1nnn(O)c1CCS>>C=C1C(=O)N=NN1O.CS  75.3 ± 2.1  35.6 ± 0.7